Easiest reactions found, calculated (gas phase, no zero-point energy; products apart; machine-learned potential, ±0.6 kcal/mol)

Reactant: COC(C)/N=C(/C)F
Product: C/C=N/C(C)F.C=O
Barrier: 50 kcal/mol
Reaction energy: 18 kcal/mol

Reactant: COC(C)/N=C(/C)F
Product: C=C=NC(C)OC.F
Barrier: 55 kcal/mol
Reaction energy: 30 kcal/mol

Reactant: COC(C)/N=C(/C)F
Product: C=C(F)NC(C)OC
Barrier: 71 kcal/mol
Reaction energy: 12 kcal/mol

Reactant: COC(C)/N=C(/C)F
Product: CF.[C-]#[N+]C(C)OC
Barrier: 107 kcal/mol
Reaction energy: 37 kcal/mol